Easiest reactions found, calculated (gas phase, no zero-point energy; reactants and products apart; closed-shell steps only; from a machine-learned potential)

product, barrier, reaction energy (kcal/mol)

CN1CNNCC1O
CNCNNCC=O	41 ± 1	13 ± 1
C=NNCC(O)NC	69 ± 1	9 ± 1
CN1[CH-]N[NH2+]CC1O	74 ± 1	70 ± 1
CN1C[NH2+]N[CH-]C1O	74 ± 1	72 ± 1
CNNCN(C)C=O	89 ± 1	-3 ± 1
CN1CN[NH2+][CH-]C1O	91 ± 1	58 ± 1

C=CC(=C)OCC(C)S
CC(S)COC1=CCC1	49 ± 1	9 ± 1
C=C(C)S.C=CC(C)=O	50 ± 1	5 ± 1
C=C[C@@H]1CS[C@@H](C)CO1	71 ± 1	-11 ± 1
C=CCOC(=C)C=C.S	74 ± 1	24 ± 1
C#CC=C.CC(S)CO	84 ± 1	34 ± 1
C.C=CC(=C)OCC=S	92 ± 2	23 ± 1

O=CC(CS)CC(=O)O
O=CC1CSC(O)(O)C1	41 ± 1	8 ± 1
O=C(O)C[C@@H]1CS[C@H]1O	46 ± 1	3 ± 1
OC1(O)CC(CS)=CO1	47 ± 1	14 ± 1
O.O=CC1CSC(=O)C1	49 ± 1	8 ± 1
O=C1C[C@@H](CS)[C@H](O)O1	50 ± 1	-5 ± 1
OC1=C[C@@H](CS)[C@H](O)O1	52 ± 1	20 ± 1
OC1=C[C@@H](CS)[C@@H](O)O1	52 ± 1	21 ± 1
O=CC(C=C(O)O)CS	76 ± 1	24 ± 1
CC(C=O)CS.O=C=O	79 ± 1	-6 ± 1
C=S.O=CCCC(=O)O	86 ± 1	25 ± 1

CNC(N)N.CSC=O
CNC(N)N.CS.[C-]#[O+]	30 ± 1	7 ± 1
CSC(O)N(C)C(N)N	35 ± 1	-6 ± 1
CSC(O)CNC(N)N	82 ± 1	-11 ± 1

C=C1NCON1.CO/C=C(\C)Cl
CO[C@@H](CC1=NCON1)[C@@H](C)Cl	27 ± 1	-37 ± 1
C=C1NCON1[C@@H](OC)[C@H](C)Cl	43 ± 1	-23 ± 1

CN1CCC1(C)N
CNCCC(C)=N	51 ± 1	-7 ± 1
C.CN1CCC1=N	84 ± 1	8 ± 1